Calculated relative energies of isomers, eV (gas phase, electronic energies; best shapes found)

| isomer | energy |
|---|---|
| C=CCC([O-])C(C)(C)C | 0.00 |
| C=C[CH-]C(O)C(C)(C)C | 0.32 ± 0.02 |
| C=[C-]CC(O)C(C)(C)C | 0.91 ± 0.02 |
| [CH-]=CCC(O)C(C)(C)C | 0.98 ± 0.02 |
| CC(C)(C)C1C[CH-]CO1 | 1.04 ± 0.02 |

---

| isomer | energy |
|---|---|
| CC1CPCCO1 | 0.00 |
| CCPCCC=O | 0.24 ± 0.02 |
| C1COCCPC1 | 0.34 ± 0.02 |
| OCCP1CCC1 | 0.52 ± 0.02 |
| OCCCP1CC1 | 0.58 ± 0.02 |
| C=CCPCCO | 0.78 ± 0.02 |
| C=CPCCCO | 0.82 ± 0.02 |
| C=PCCCOC | 1.19 ± 0.02 |
| C=PCCC[OH+][CH2-] | 4.75 ± 0.02 |

---

| isomer | energy |
|---|---|
| N#CC(CCl)CCC(=O)O | 0.00 |
| N#CC(Cl)CCCC(=O)O | 0.12 ± 0.03 |
| N#CC(Cl)CCC=C(O)O | 1.22 ± 0.03 |
| N=C1OC(O)=CCCC1Cl | 1.26 ± 0.03 |
| OC1(O)CCCC(Cl)=C=N1 | 2.21 ± 0.03 |

---

| isomer | energy |
|---|---|
| C=C1COC(C=O)=CC1=O | 0.00 |
| C=C1CO/C(=C/C=O)C1=O | 0.15 ± 0.02 |
| C=C(CO)C(=O)C#CC=O | 1.54 ± 0.02 |
| C=C(CO)C(O)=C=C=C=O | 2.17 ± 0.02 |
| C=C1COC(C=O)=C=C1O | 2.19 ± 0.02 |

---

| isomer | energy |
|---|---|
| C[C@@H]1CO[C@@H](F)C1 | 0.00 |
| C[C@@H]1CO[C@H](F)C1 | 0.03 ± 0.02 |
| C=C(C)CC(O)F | 0.36 ± 0.02 |

---

| isomer | energy |
|---|---|
| CC(=O)NC(Cl)CCP(C)C | 0.00 |
| C/C(O)=N\C(Cl)CCP(C)C | 0.52 ± 0.03 |
| C[C@@H]1N[C@@H](Cl)C[C@@H](P(C)C)O1 | 0.88 ± 0.03 |